Easiest reactions found, calculated (electronic energies, gas phase; reactants and products apart; closed-shell steps only; from a machine-learned potential)

From C=C=C(C)C/C=C/C

| product | barrier (kcal/mol) | reaction energy (kcal/mol) |
|---|---|---|
| C=C1[C@@H](C)[C@@H]2C[C@]12C | 37.0 ± 0.4 | -1.0 ± 0.3 |
| C#CC.C=CC(=C)C | 65.0 ± 0.3 | 21.4 ± 0.3 |
| C=C[C@@H]1C[C@@]1(C)C=C | 65.9 ± 0.4 | -3.0 ± 0.3 |
| C=C1[C@H](C)C=C[C@@H]1C | 67.2 ± 0.3 | -27.7 ± 0.3 |
| C=C=C=C.C=CCC | 68.2 ± 0.3 | 36.2 ± 0.4 |
| C=C1CCC(C)C1=C | 68.7 ± 2.0 | -29.0 ± 0.3 |
| CC1=CCC(C)C=C1 | 85.7 ± 2.0 | -34.7 ± 0.3 |

From CC(=O)C(=C=N)C=N

| product | barrier (kcal/mol) | reaction energy (kcal/mol) |
|---|---|---|
| C/C(O)=C(/C#N)C=N | 27.5 ± 0.6 | -14.1 ± 0.6 |
| CC(=O)/C(C#N)=C/N | 40.6 ± 0.6 | -31.4 ± 0.6 |
| CC(=O)C1=[C-][NH2+]N=C1 | 49.8 ± 0.6 | 40.6 ± 0.6 |
| CC(=O)C1(C=N)C=N1 | 62.0 ± 0.6 | 19.5 ± 0.6 |
| C.N#CC(=C=O)C=N | 71.0 ± 0.6 | 4.5 ± 0.6 |

From CC[SiH2]C(N=O)NC

| product | barrier (kcal/mol) | reaction energy (kcal/mol) |
|---|---|---|
| CC[SiH2]/C=N/C.N=O | 43.8 ± 2.1 | 25.3 ± 2.1 |
| C=[NH+]C([N-]O)[SiH2]CC | 44.7 ± 2.1 | 43.9 ± 2.1 |
| CC[SiH2]/C=N\C.N=O | 47.0 ± 2.1 | 28.6 ± 2.1 |
| CC[SiH2]/C(=N\O)NC | 51.1 ± 0.6 | -22.4 ± 0.6 |

From O=CN1NCCC1O

| product | barrier (kcal/mol) | reaction energy (kcal/mol) |
|---|---|---|
| O=CCCN/N=C/O | 28.4 ± 0.6 | 21.1 ± 0.6 |
| N=CCC(O)/N=C\O | 71.4 ± 0.6 | 1.9 ± 0.6 |

From C[C@@H]1SS[C@H]1S.O=NC1CCC1

| product | barrier (kcal/mol) | reaction energy (kcal/mol) |
|---|---|---|
| CC1SSC1S[NH+]([O-])C1CCC1 | 17.4 ± 0.8 | -1.2 ± 0.8 |

From CNC[C@@H]1CO[C@H](S)C1

| product | barrier (kcal/mol) | reaction energy (kcal/mol) |
|---|---|---|
| CNCC(CO)CC=S | 39.4 ± 0.6 | 10.4 ± 0.6 |
| CNCC1C=COC1.S | 56.5 ± 0.6 | 19.1 ± 0.6 |
| CNCC(C)COC=S | 74.2 ± 0.6 | 3.4 ± 0.6 |
| C=C(CNC)CC(O)S | 84.1 ± 0.6 | 9.1 ± 0.6 |
| CNC[C@@H]1COC[C@@H]1S | 84.7 ± 0.6 | 2.5 ± 0.6 |
| CNCC(/C=C\S)CO | 88.1 ± 0.6 | 10.0 ± 0.6 |

From CO[C@@H]1[C@@H](C)[C@H](C)N1C

| product | barrier (kcal/mol) | reaction energy (kcal/mol) |
|---|---|---|
| C=N[C@@H](C)[C@H](C)COC | 65.5 ± 2.1 | -2.3 ± 0.6 |
| C/C=C/OC.C/C=N/C | 66.5 ± 2.1 | 16.0 ± 0.6 |
| C=N[C@H](OC)[C@@H](C)CC | 68.7 ± 2.1 | -4.2 ± 0.6 |
| C=C[C@H](C)[C@H](NC)OC | 70.2 ± 0.6 | 1.1 ± 0.6 |

From C#C/N=C1/CO1.FC1(Cl)O[SiH2]1

| product | barrier (kcal/mol) | reaction energy (kcal/mol) |
|---|---|---|
| F[C@@]1(Cl)O[Si@H]1C=C=N[C@H]1CO1 | 17.7 ± 0.9 | -55.4 ± 0.8 |